Calculated reactions, lowest barriers found (gas phase, electronic energies; relative to separate molecules; products apart, ions in contact; closed-shell steps only; from a machine-learned potential)

reaction, barrier, reaction energy (kcal/mol)
CCC/C(Cl)=C(\[SiH3])CN >> CCC=C=C([SiH3])CN.Cl  55.6 ± 0.6  28.4 ± 0.6
CCC/C(Cl)=C(\[SiH3])CN >> C=C=C(Cl)CCC.N[SiH3]  57.9 ± 0.6  18.8 ± 0.6
CCC/C(Cl)=C(\[SiH3])CN >> C=C.C=C(Cl)C([SiH3])CN  59.5 ± 0.7  30.3 ± 0.6
CCC/C(Cl)=C(\[SiH3])CN >> CCC[C@@]1(Cl)[SiH2][C@@H]1CN  70.4 ± 2.1  13.5 ± 0.7
CCC/C(Cl)=C(\[SiH3])CN >> CCC[C@@H](Cl)[C@]1([SiH3])CN1  81.7 ± 0.6  12.4 ± 0.6
CCC/C(Cl)=C(\[SiH3])CN >> NCC([SiH3])C1(Cl)CCC1  102.1 ± 0.6  6.1 ± 0.6
CC[C@@H](C)O[C@H](C)CBr >> Br.C=C(C)OC(C)CC  60.0 ± 0.7  14.9 ± 0.7
CC[C@@H](C)O[C@H](C)CBr >> C=CCC.CC(O)CBr  67.8 ± 0.6  17.1 ± 0.6
CC[C@@H](C)O[C@H](C)CBr >> C/C=C/C.CC(O)CBr  70.0 ± 0.6  14.6 ± 0.6
CC[C@@H](C)O[C@H](C)CBr >> C=CCBr.CCC(C)O  70.2 ± 0.6  18.8 ± 0.6
C1=CSC=NO1.N[C@@H]1N[C@@H]1CS >> N[C@@H]1N[C@@H]1CS[C@@H]1NOC=CS1  38.2 ± 0.8  -13.4 ± 0.8
C1=CSC=NO1.N[C@@H]1N[C@@H]1CS >> N[C@@H]1N[C@@H]1CS/C=N\O/C=C\S  45.4 ± 0.8  -10.4 ± 0.9
C1=CSC=NO1.N[C@@H]1N[C@@H]1CS >> C1=CSC=[NH+]O1.N[C@@H]1N[C@@H]1C[S-]  46.1 ± 2.2  45.0 ± 2.2
C1=CSC=NO1.N[C@@H]1N[C@@H]1CS >> C1=NOCC=[S+]1.N[C@@H]1N[C@@H]1C[S-]  50.1 ± 2.2  44.3 ± 2.2